Partners for CC(=C=O)C1CCC1: lowest calculated barriers found (electronic energies, gas phase; reactants and products apart; closed-shell steps only; from a machine-learned potential)

barrier and reaction energy in kJ/mol
methanethiol → CS/C(O)=C(\C)C1CCC1   126 ± 3   -71 ± 3
hydrogen bromide → CC(C(=O)Br)C1CCC1   31 ± 3   -132 ± 3
pyrrole → C[C@H](C(=O)[C@@H]1C=CN=C1)C1CCC1   166 ± 4   -45 ± 4
boron trifluoride → C[C@]1(/C=[O+]/[B-](F)(F)F)[C@H]2CC[C@H]21   178 ± 4   -34 ± 4
ethanol → CCOC(C)C1CCC1.[C-]#[O+]   260 ± 2   -72 ± 2
vinyl alcohol → CC(C(=O)CC=O)C1CCC1   99 ± 2   -151 ± 2